Calculated barriers for different R in [R]CC(=O)F with acetic acid (addition) (gas phase, no zero-point energy; relative to separate molecules; lowest routes found; machine-learned potential, ±0.8 kcal/mol)

R = dimethylphosphino: CC(=O)O.CP(C)CC(=O)F → C=C(O)OC(O)(F)CP(C)C

| R | barrier (kcal/mol) | reaction energy (kcal/mol) |
|---|---|---|
| formyl | 41.4 | 22.0 |
| cyano | 38.3 | 20.3 |
| dimethylphosphino | 44.5 | 24.2 |
| 2-hydroxyethyl | 43.2 | 24.2 |
| methylsulfinyl | 43.5 | 21.7 |
| H | 41.8 | 23.0 |
| trifluoromethyl | 42.6 | 22.6 |